Calculated reactions, lowest barriers found (gas phase, no zero-point energy; relative to the pair in contact; products in contact; machine-learned potential, ±1 kcal/mol)

{
 "reactant": "O=N[O-].O=P(O)(O)OCOC(F)(F)F",
 "reactions_kcal_mol": [
  {
   "product": "O=NOCOP(=O)([O-])O.OC(F)(F)F",
   "barrier": 11.2,
   "reaction_energy": -32.8
  },
  {
   "product": "O=NOC(F)(F)OCOP(=O)(O)O.[F-]",
   "barrier": 44.8,
   "reaction_energy": 22.7,
   "type": "substitution at carbon"
  }
 ]
}